Lowest calculated barriers found (gas phase, no zero-point energy; relative to separate molecules; products apart, ions in contact; closed-shell steps only; from a machine-learned potential)

reaction, reaction energy, barrier (kcal/mol)
CC1C(=O)CCC1=O -> CC1=C(O)CCC1=O | -2.0 ± 0.3 | 68.8 ± 0.3
CC1C(=O)CCC1=O -> CC1C(=O)CC=C1O | 8.9 ± 0.3 | 72.7 ± 0.3
CC1C(=O)CCC1=O -> CCC(=O)C(C)=C=O | 13.4 ± 0.3 | 75.3 ± 0.3
CC1C(=O)CCC1=O -> C/C=C(\O)CC=C=O | 31.6 ± 0.3 | 79.8 ± 0.4
CC1C(=O)CCC1=O -> C=CC(=O)CCC=O | 21.4 ± 0.3 | 81.4 ± 0.4
CC1C(=O)CCC1=O -> O=C1CC[C@@]2(O)C[C@@H]12 | 19.1 ± 0.3 | 89.9 ± 2.0
C=C[C@@](C)(O)[C@@H](N)N=N -> C=CC(C)=O.N/C=N/N | 4.8 ± 0.6 | 38.8 ± 0.6
C=C[C@@](C)(O)[C@@H](N)N=N -> C/C=C(/C)O.N=CN=N | 18.8 ± 0.6 | 50.3 ± 0.6
C=C[C@@](C)(O)[C@@H](N)N=N -> C=CC(=C)C(N)N=N.O | 16.5 ± 0.6 | 78.2 ± 0.6
C=C[C@@](C)(O)[C@@H](N)N=N -> C=C=C(C)C(N)N=N.O | 28.2 ± 0.6 | 87.4 ± 0.6
C=CC=C=S.CCc1ncnn1OC -> C/C=C/C#[S+].C/C=C1\[N-]C=NN1OC | 38.7 ± 2.2 | 44.1 ± 2.2
C=C(C)C1(C#N)COCO1 -> CC(C)=C(C#N)COC=O | -23.8 ± 0.7 | 45.6 ± 0.7
C=C(C)C1(C#N)COCO1 -> C=C(C)C(=C=N)COC=O | 0.1 ± 0.7 | 67.0 ± 0.7
C=C=NC1=C(O)CC1 -> CC#[N+]C1=C([O-])CC1 | 3.9 ± 0.6 | 35.0 ± 0.6
C=C=NC1=C(O)CC1 -> C=C=NC(=C)C(=C)O | -4.5 ± 0.6 | 39.6 ± 0.6
C=C=NC1=C(O)CC1 -> C=C/N=C1\[C@@H]2C[C@]12O | 21.3 ± 0.6 | 67.5 ± 0.6
C=C=NC1=C(O)CC1 -> CC1=NC12CC=C2O | 10.6 ± 0.6 | 71.4 ± 0.6
C=C=NC1=C(O)CC1 -> C=C=NC(=C=O)CC | -4.8 ± 0.6 | 77.8 ± 0.6
C=C=NC1=C(O)CC1 -> C=C/N=C1\CC=C1O | -7.9 ± 0.6 | 80.0 ± 0.6
CCCC(C=O)(OC)C(C)=O -> C=C1O[C@@H](O)[C@]1(CCC)OC | 19.7 ± 0.4 | 63.6 ± 0.5
CC(=O)SON=C=NN -> CC(=S)O/C(N=O)=N\N | -6.6 ± 0.7 | 37.2 ± 0.6
C=C1OCCOC1C#N -> C=COC(C#N)C(C)=O | -3.5 ± 0.6 | 62.0 ± 0.6
C=C1OCCOC1C#N -> C/C(=C\C#N)OCC=O | -6.4 ± 0.6 | 62.4 ± 0.6
C=C1OCCOC1C#N -> C/C(=C/C#N)OCC=O | -7.0 ± 0.6 | 63.6 ± 0.6
C=C1OCCOC1C#N -> C=C1OCCOC12C=N2 | 33.7 ± 0.6 | 73.5 ± 0.7
C=C1OCCOC1C#N -> C=C(C=C=N)OCC=O | 18.5 ± 0.6 | 74.2 ± 0.6
C=C1OCCOC1C#N -> N#CC1OCCCC1=O | -20.7 ± 0.6 | 77.0 ± 2.1
C=C1OCCOC1C#N -> C=C=C(C#N)OCCO | 25.2 ± 0.6 | 78.9 ± 0.6
C=C1OCCOC1C#N -> C=COC(=C)C(O)C#N | 8.2 ± 0.6 | 84.0 ± 0.7
C=C1OCCOC1C#N -> C#COCCOC=C=N | 71.7 ± 0.6 | 94.4 ± 0.6